Calculated start, saddle point and product (electronic energies, gas phase; from a machine-learned potential, ±3 kJ/mol)

CC(=O)OC(O)Cc1ccncc1 → CC(=O)O.O=CCc1ccncc1 (loss of acetic acid)

Start (Å)
C 0.5 0.4 0.5
C -0.7 -0.6 0.5
O 0.0 1.7 0.2
O 1.2 0.3 1.8
C 2.3 1.1 1.9
C 2.9 0.9 3.2
O 2.7 1.8 1.0
C -1.3 -0.7 -0.8
C -0.8 -1.7 -1.7
C -1.4 -1.8 -3.0
N -2.4 -0.9 -3.4
C -2.8 -0.0 -2.6
C -2.3 0.1 -1.3
H 1.3 0.1 -0.3
H -1.4 -0.2 1.2
H -0.3 -1.5 0.9
H 0.8 2.2 0.1
H 2.3 0.5 3.9
H 3.3 1.8 3.5
H 3.8 0.2 3.1
H -0.1 -2.4 -1.5
H -1.1 -2.5 -3.7
H -3.6 0.6 -2.9
H -2.7 0.9 -0.6

Saddle point (Å), 91 kJ/mol above the start
C 0.5 0.4 0.2
C -0.7 -0.4 0.4
O 0.4 1.7 0.1
O 1.4 0.1 1.8
C 2.3 1.0 2.0
C 3.1 0.8 3.3
O 2.5 1.9 1.3
C -1.4 -0.6 -0.9
C -0.9 -1.6 -1.8
C -1.6 -1.7 -3.0
N -2.6 -1.0 -3.4
C -3.0 -0.1 -2.6
C -2.5 0.2 -1.3
H 1.3 -0.1 -0.3
H -1.4 0.2 1.1
H -0.5 -1.4 0.9
H 1.6 2.0 0.5
H 2.6 0.3 4.0
H 3.4 1.8 3.6
H 4.0 0.2 3.0
H -0.1 -2.2 -1.5
H -1.2 -2.5 -3.7
H -3.9 0.5 -2.9
H -2.9 0.9 -0.7

Product (Å), 22 kJ/mol from the start
C -0.3 0.5 0.8
C -1.8 0.2 0.7
O 0.1 1.6 1.1
O 2.6 -0.4 1.2
C 3.3 0.5 1.6
C 4.7 0.5 2.0
O 2.8 1.8 1.7
C -2.1 -0.3 -0.7
C -1.7 -1.6 -1.1
C -2.0 -2.0 -2.4
N -2.8 -1.2 -3.2
C -3.2 -0.1 -2.8
C -2.9 0.5 -1.5
H 0.4 -0.3 0.5
H -2.3 1.1 1.0
H -1.9 -0.6 1.4
H 1.9 1.8 1.4
H 5.0 -0.5 2.2
H 4.9 1.1 3.0
H 5.3 0.9 1.3
H -1.1 -2.2 -0.5
H -1.7 -2.9 -2.8
H -3.8 0.5 -3.5
H -3.3 1.4 -1.2

Changing bonds at start, saddle and product (Å; atoms numbered as listed): C1-O4 1.45, 1.83, 3.12; O3-H17 0.96, 1.26, 1.79; O7-H17 2.13, 1.16, 0.98


C[C@@H](O)[C@H]1CO1 → CC(O)CC=O

Start (Å)
C -0.1 -0.7 -0.1
C 0.3 -0.7 -1.6
O 0.4 -1.9 0.5
C 0.4 0.5 0.6
C -0.5 1.6 0.9
O -0.2 0.7 1.9
H -1.2 -0.7 -0.1
H 0.0 -1.6 -2.0
H -0.1 0.1 -2.1
H 1.4 -0.7 -1.6
H 0.1 -1.8 1.4
H 1.4 0.7 0.6
H -1.6 1.6 0.6
H -0.1 2.6 1.1

Saddle point (Å), 248 kJ/mol above the start
C -0.2 -0.8 -0.1
C 0.4 -0.6 -1.5
O 0.3 -1.9 0.5
C 0.1 0.5 0.9
C -0.5 1.7 0.5
O -0.2 0.1 2.1
H -1.3 -0.8 -0.2
H 0.2 -1.5 -2.1
H 0.0 0.3 -2.0
H 1.5 -0.5 -1.4
H 0.1 -1.8 1.4
H 1.2 0.6 0.8
H -1.4 2.0 1.0
H 0.0 2.4 -0.1

Product (Å), -81 kJ/mol from the start
C -0.5 -0.4 -0.4
C 0.5 -0.2 -1.5
O -0.3 -1.7 0.2
C 0.7 0.7 1.5
C -0.5 0.7 0.6
O 0.6 0.5 2.7
H -1.5 -0.4 -0.9
H 0.4 -1.1 -2.2
H 0.4 0.7 -2.0
H 1.5 -0.3 -1.1
H -0.9 -1.8 0.9
H 1.7 0.7 1.0
H -1.4 0.7 1.2
H -0.5 1.7 0.1

Changing bonds at start, saddle and product (Å; atoms numbered as listed): C1-C4 1.50, 1.57, 2.52; C5-O6 1.43, 2.34, 2.39; C1-C5 2.58, 2.56, 1.53


O[Si@@H]1C(=C=S)[C@@H]1Cl → O[SiH](Cl)C=C=C=S

Start (Å)
O -1.0 2.0 -0.6
Si -0.6 0.4 -0.9
C -0.2 -0.7 0.4
C -0.3 -1.5 1.4
S -0.5 -2.5 2.6
C 1.0 -0.3 -0.5
Cl 2.1 0.8 0.4
H -0.5 2.4 0.1
H -1.4 -0.0 -2.1
H 1.6 -1.0 -1.0

Saddle point (Å), 106 kJ/mol above the start
O -1.0 1.8 -0.3
Si -0.4 0.5 -0.9
C 0.1 -1.0 0.3
C -0.4 -1.7 1.3
S -1.2 -2.3 2.5
C 1.0 -0.7 -0.6
Cl 1.9 1.5 -0.1
H -0.4 2.4 0.3
H -1.3 0.1 -1.9
H 1.9 -1.1 -0.9

Product (Å), -158 kJ/mol from the start
O -1.1 1.4 -0.1
Si 0.0 0.9 -1.1
C 0.2 -1.3 0.6
C -0.3 -1.5 1.7
S -0.9 -1.9 3.1
C 0.7 -0.8 -0.5
Cl 1.7 2.1 -1.1
H -1.1 1.1 0.8
H -0.5 0.9 -2.5
H 1.4 -1.3 -1.1

Changing bonds at start, saddle and product (Å; atoms numbered as listed): Si2-C3 1.80, 1.96, 2.76; C6-Cl7 1.79, 2.44, 3.12; Si2-Cl7 3.09, 2.61, 2.04